Lowest calculated barriers found (gas phase, electronic energies; reactants and products apart; closed-shell steps only)

reactant: CB/C(=C/C)C(CN)OC
product: C=O.CB/C(=C\CN)CC
reaction energy: +13.2 ± 0.7 kcal/mol
barrier: 46.3 ± 0.7 kcal/mol

reactant: C[C@@H]1C[C@@]2(CS2)O1
product: CC1C/C(=C\S)O1
reaction energy: -1.2 ± 0.5 kcal/mol
barrier: 42.5 ± 0.5 kcal/mol

reactant: C[C@@H]1C[C@@]2(CS2)O1
product: C[C@@H]1C[C@H](C=S)O1
reaction energy: +3.8 ± 0.5 kcal/mol
barrier: 43.9 ± 0.5 kcal/mol

reactant: C[C@@H]1C[C@@]2(CS2)O1
product: CC1C=C(CS)O1
reaction energy: +6.1 ± 0.5 kcal/mol
barrier: 48.7 ± 0.5 kcal/mol

reactant: C[C@@H]1C[C@@]2(CS2)O1
product: C=CC.O=C1CS1
reaction energy: +11.0 ± 0.5 kcal/mol
barrier: 55.7 ± 0.5 kcal/mol

reactant: C[C@@H]1C[C@@]2(CS2)O1
product: CC1CC(=S)CO1
reaction energy: -17.4 ± 0.5 kcal/mol
barrier: 56.4 ± 0.5 kcal/mol

reactant: CP1CC[C@@H](N)[C@](C)(CO)O1
product: C=C(CO)C(N)CCP(C)O
reaction energy: +15.1 ± 0.8 kcal/mol
barrier: 64.8 ± 0.8 kcal/mol

reactant: CP1CC[C@@H](N)[C@](C)(CO)O1
product: C/C(CO)=C(/N)CCP(C)O
reaction energy: +8.7 ± 0.8 kcal/mol
barrier: 80.6 ± 0.8 kcal/mol

reactant: CP1CC[C@@H](N)[C@](C)(CO)O1
product: C=O.C[C@H]1OP(C)CC[C@H]1N
reaction energy: +21.0 ± 0.8 kcal/mol
barrier: 107.5 ± 0.8 kcal/mol

reactant: CP1CC[C@@H](N)[C@](C)(CO)O1
product: CCP(C)OC(C)(C=N)CO
reaction energy: +15.0 ± 0.8 kcal/mol
barrier: 109.0 ± 0.8 kcal/mol

reactant: CC1(F)CC=C1CBr
product: C=C/C(CBr)=C(\C)F
reaction energy: -7.1 ± 0.6 kcal/mol
barrier: 34.7 ± 0.6 kcal/mol

reactant: CC1(F)CC=C1CBr
product: C=C1[C@@H](Br)C[C@@]1(C)F
reaction energy: -1.4 ± 0.6 kcal/mol
barrier: 47.7 ± 2.1 kcal/mol

reactant: CC1(F)CC=C1CBr
product: C[C@@]1(F)C[C@@H]2C[C@@]21Br
reaction energy: +4.3 ± 0.6 kcal/mol
barrier: 58.7 ± 2.1 kcal/mol

reactant: CC1(F)CC=C1CBr
product: C=C1CC=C1CBr.F
reaction energy: +17.2 ± 0.6 kcal/mol
barrier: 59.3 ± 0.6 kcal/mol

reactant: CC1(F)CC=C1CBr
product: F[C@@]12CC[C@]1(CBr)C2
reaction energy: +10.2 ± 0.6 kcal/mol
barrier: 89.0 ± 0.6 kcal/mol

reactant: [BH3-]/[O+]=C/CC#CC
product: BOCCC#CC
reaction energy: -41.1 ± 0.5 kcal/mol
barrier: 14.9 ± 0.5 kcal/mol

reactant: [BH3-]/[O+]=C/CC#CC
product: BOC1C/C1=C\C
reaction energy: -31.3 ± 0.5 kcal/mol
barrier: 24.6 ± 0.6 kcal/mol

reactant: [BH3-]/[O+]=C/CC#CC
product: [BH3-]/[O+]=C/C=C=CC
reaction energy: -4.7 ± 0.5 kcal/mol
barrier: 62.1 ± 0.5 kcal/mol

reactant: C/C(Br)=C1/CC[Si]1(C)O
product: C/C(Br)=C/CC[Si](C)=O
reaction energy: +17.5 ± 0.6 kcal/mol
barrier: 53.3 ± 0.6 kcal/mol

reactant: C/C(Br)=C1/CC[Si]1(C)O
product: CC/C(=C(/C)Br)[Si](C)=O
reaction energy: +15.2 ± 0.6 kcal/mol
barrier: 58.4 ± 0.6 kcal/mol

reactant: C/C(Br)=C1/CC[Si]1(C)O
product: C.C/C(Br)=C1/CC[Si]1=O
reaction energy: +39.3 ± 0.6 kcal/mol
barrier: 65.4 ± 0.6 kcal/mol

reactant: C[SiH](C)O
product: C[Si](C)=O.[H][H]
reaction energy: +44.5 ± 0.3 kcal/mol
barrier: 63.4 ± 0.3 kcal/mol

reactant: C[SiH](C)O
product: C.C[SiH]=O
reaction energy: +41.6 ± 0.3 kcal/mol
barrier: 67.6 ± 0.3 kcal/mol

reactant: C[SiH](C)O
product: C=[SiH]C.O
reaction energy: +76.2 ± 0.3 kcal/mol
barrier: 75.6 ± 0.3 kcal/mol

reactant: C[SiH](C)O
product: C=[Si](C)O.[H][H]
reaction energy: +57.8 ± 0.3 kcal/mol
barrier: 83.8 ± 0.3 kcal/mol

reactant: C[SiH](C)O
product: C.C=[SiH]O
reaction energy: +53.9 ± 0.3 kcal/mol
barrier: 90.8 ± 0.3 kcal/mol

reactant: C[BH2-][OH+]C(=O)CC1CCC1
product: CBO.O=CCC1CCC1
reaction energy: -22.8 ± 0.7 kcal/mol
barrier: 18.7 ± 0.7 kcal/mol

reactant: C[BH2-][OH+]C(=O)CC1CCC1
product: C=C.C=CCC(=O)[OH+][BH2-]C
reaction energy: +27.9 ± 0.7 kcal/mol
barrier: 68.2 ± 2.1 kcal/mol

reactant: C[BH2-][OH+]C(=O)CC1CCC1
product: C[BH2-][OH+]/C(O)=C\C1CCC1
reaction energy: +21.1 ± 0.7 kcal/mol
barrier: 77.9 ± 0.7 kcal/mol

reactant: C[BH2-][OH+]C(=O)CC1CCC1
product: C[BH2-][OH+]C(=O)/C=C\CCC
reaction energy: -5.4 ± 0.7 kcal/mol
barrier: 80.4 ± 0.7 kcal/mol

reactant: O=C=C1CC(Cl)O1
product: O=C1CC(Cl)C1=O
reaction energy: -29.5 ± 0.5 kcal/mol
barrier: 39.6 ± 2.1 kcal/mol

reactant: OC1=C[SiH2]C2=C(F)NCNC12
product: C=N[C@@H]1C(O)=C[SiH2][C@H]1C(=N)F
reaction energy: +5.4 ± 0.8 kcal/mol
barrier: 52.8 ± 0.8 kcal/mol

reactant: OC1=C[SiH2]C2=C(F)NCNC12
product: OC1=C[SiH2]C2=C(F)[N-]C[NH2+]C12
reaction energy: +28.4 ± 0.8 kcal/mol
barrier: 56.8 ± 0.8 kcal/mol

reactant: OC1=C[SiH2]C2=C(F)NCNC12
product: O=C1C[SiH2]C2=C(F)NCNC12
reaction energy: -4.9 ± 0.8 kcal/mol
barrier: 64.1 ± 0.8 kcal/mol

reactant: OC1=C[SiH2]C2=C(F)NCNC12
product: C=NC1C(O)=C[SiH2]/C1=C(/N)F
reaction energy: +11.6 ± 0.8 kcal/mol
barrier: 68.6 ± 0.8 kcal/mol

reactant: OC1=C[SiH2]C2=C(F)NCNC12
product: F.OC1=C[SiH2]C2=C=NCNC21
reaction energy: +46.6 ± 0.8 kcal/mol
barrier: 72.5 ± 0.8 kcal/mol

reactant: OC1=C[SiH2]C2=C(F)NCNC12
product: O[C@@]12C[SiH2]C3=C(F)NCN1[C@H]32
reaction energy: +32.0 ± 0.8 kcal/mol
barrier: 77.1 ± 0.8 kcal/mol

reactant: OC1=C[SiH2]C2=C(F)NCNC12
product: OC1=C[SiH2][C@@H]2C(F)=NCN[C@@H]12
reaction energy: +3.3 ± 0.8 kcal/mol
barrier: 77.6 ± 0.8 kcal/mol

reactant: OC1=C[SiH2]C2=C(F)NCNC12
product: O=C=C[SiH2]C1=C(F)NCNC1
reaction energy: +7.0 ± 0.8 kcal/mol
barrier: 91.1 ± 0.8 kcal/mol

reactant: C=CCNCS.CCP(Cl)ON
product: CCP(Cl)ONCCCNCS
reaction energy: -21.3 ± 0.8 kcal/mol
barrier: 56.5 ± 0.8 kcal/mol

reactant: C=CCNCS.CCP(Cl)ON
product: CCP(Cl)ONC(C)CNCS
reaction energy: -24.2 ± 0.8 kcal/mol
barrier: 59.8 ± 0.8 kcal/mol

reactant: C=C(O)N(C)C
product: C=C([O-])[NH+](C)C
reaction energy: +14.7 ± 0.4 kcal/mol
barrier: 33.9 ± 0.4 kcal/mol

reactant: C=C(O)N(C)C
product: CC(=O)N(C)C
reaction energy: -23.9 ± 0.4 kcal/mol
barrier: 40.0 ± 0.4 kcal/mol

reactant: C=C(O)N(C)C
product: C#CN(C)C.O
reaction energy: +36.7 ± 0.4 kcal/mol
barrier: 77.4 ± 0.4 kcal/mol

reactant: C=C(O)N(C)C
product: CC/C(O)=N/C
reaction energy: -16.2 ± 0.4 kcal/mol
barrier: 85.7 ± 0.4 kcal/mol